Computed activation energies (gas phase, no zero-point energy; relative to the pair in contact; closed-shell steps only)

reaction, barrier (kcal/mol)
CSC(=O)COC(F)(F)F.[Br-]>>CSC(=O)CBr.[O-]C(F)(F)F,15.5 ± 0.8
CSC(=O)COC(F)(F)F.[Br-]>>CBr.O=C([S-])COC(F)(F)F,59.7 ± 0.8
C=C[O-].CSC(=O)Cc1ccncc1>>C=COC([O-])(Cc1ccncc1)SC,5.5 ± 1.0
C=C[O-].CSC(=O)Cc1ccncc1>>C=C([O-])SC.C=COc1ccncc1,41.0 ± 1.0
C=C[O-].CSC(=O)Cc1ccncc1>>C=COC.O=C([S-])Cc1ccncc1,57.8 ± 1.0
C=C[O-].CSC(=O)Cc1ccncc1>>C=COCC(=O)SC.[c-]1ccncc1,101.1 ± 1.0
CC(=O)[O-].CSC(=O)CN(C)C>>CC(=O)O.CS/C([O-])=C/N(C)C,12.9 ± 0.8
CC(=O)[O-].CSC(=O)CN(C)C>>CN(C)CC(=O)[S-].COC(C)=O,70.2 ± 0.8
CSC(=O)CN.[Br-]>>C[SH+]/C([O-])=C/N.[Br-],52.0 ± 0.5
CSC(=O)CN.[Br-]>>CBr.NCC(=O)[S-],64.9 ± 0.5
CSC(=O)CCC(=O)O.[Br-]>>CBr.O=C(O)CCC(=O)[S-],63.0 ± 0.7
CSC(=O)CCC(=O)O.[Br-]>>CSC(=O)CCBr.O=[C-]O,69.5 ± 0.7
CC#[O+].CSC(=O)CC#N>>C/[S+]=C(/CC#N)OC(C)=O,3.0 ± 0.7
CC#[O+].CSC(=O)CC#N>>CSC(=O)C=C=NC(C)=[OH+],43.8 ± 0.7
CC#[O+].CSC(=O)CC#N>>C/[S+]=C(/C=C=N)OC(C)=O,73.8 ± 0.7